Calculated reactions (electronic energies, gas phase; relative to separate molecules; closed-shell steps only)

reactant: COC[O:3][S:4]Br.ClP[C:2]#[N:1]
product: COC[O:3]/[C:2](PCl)=[N:1]\[S:4]Br
bonds: broken O3-S4; formed N1-S4, C2-O3
barrier: 43 ± 1 kcal/mol

reactant: CCOC1=CN[CH2:1][O:2]1
product: CCO/C(=C/[NH+]=[CH2:1])[O-:2]
bonds: broken C1-O2
barrier: 18 ± 1 kcal/mol

reactant: CCO[C:1]1=CN[CH2:2]O1
product: CCO[CH:1]1[CH-][NH+]=[CH:2]O1
bonds: broken C2-H3; formed C1-H3
barrier: 66 ± 1 kcal/mol

reactant: C[C@H]1C[C@]1(F)[NH2:1].N[CH:3]=[CH2:2]
product: C[C@H]1C[C@]1(F)[NH:1][CH2:2][CH2:3]N
bonds: broken N1-H4; formed N1-C2, H4-C3
barrier: 72 ± 1 kcal/mol

reactant: C=NOC(C)[OH:3].[PH2]#[N+:1]/C=C\[S-:2]
product: C=NOC(C)[O:3][S:2]/C=C\[NH:1]P
bonds: broken O3-H4; formed N1-H4, S2-O3
barrier: 23 ± 1 kcal/mol

reactant: C[C+:2](c1ccc(Cl)cc1)[CH2:1]O
product: C[CH:2](c1ccc(Cl)cc1)[CH:1]=[OH+]
bonds: broken C1-H3; formed C2-H3
barrier: 17 ± 1 kcal/mol

reactant: C[C+:3](c1ccc(Cl)cc1)[CH2:1][OH:2]
product: C/[C:3](c1ccc(Cl)cc1)=[O+:2]/[CH3:1]
bonds: broken C1-C3, O2-H4; formed C1-H4, O2-C3
barrier: 131 ± 2 kcal/mol

reactant: N=NCC[C:4]#[CH:3].NO/C([CH3:1])=[CH:2]/Br
product: N=NCC[C:4]([CH:2](Br)C(ON)=[CH2:1])=[CH2:3]
bonds: broken C1-H5; formed C2-C4, H5-C3
barrier: 37 ± 1 kcal/mol

reactant: CC[C:1](N)([NH2:2])[O:3]CN
product: CC[C:1](N)=[NH:2].NC[OH:3]
bonds: broken C1-O3, N2-H4; formed O3-H4
barrier: 39 ± 1 kcal/mol

reactant: CCC(N)(N)[O:1][CH2:2][NH2:3]
product: CCC(N)(N)[OH:1].[CH2:2]=[NH:3]
bonds: broken O1-C2, N3-H4; formed O1-H4
barrier: 55 ± 1 kcal/mol

reactant: CC[C:1](OCN)([NH2:2])[NH2:3]
product: CC[C:1](OCN)=[NH:2].[NH3:3]
bonds: broken C1-N3, N2-H4; formed N3-H4
barrier: 57 ± 1 kcal/mol

reactant: CC[C:1](N)(N)[O:2][CH2:3][NH2:4]
product: CC[C:1](N)(N)[NH2:4].[O:2]=[CH2:3]
bonds: broken C1-O2, C3-N4; formed C1-N4
barrier: 69 ± 1 kcal/mol

reactant: C[CH2:1][C:2](N)(OCN)[NH2:3]
product: C/[CH:1]=[C:2](\N)OCN.[NH3:3]
bonds: broken C1-H4, C2-N3; formed N3-H4
barrier: 79 ± 1 kcal/mol

reactant: C=C1[O:2][P:3]1C.Cl[C@@H]1C[N:1]2C[C@H]12
product: C=C([O-:2])[P:3](C)[N+:1]12CC(Cl)C1C2
bonds: broken O2-P3; formed N1-P3
barrier: 11 ± 1 kcal/mol